Easiest reactions found, calculated (gas phase, electronic energies; reactants and products apart; closed-shell steps only; machine-learned potential)

reaction, reaction energy, barrier (eV)
CC/C(=C\N)C(O)CC>>C.C=C(C=N)C(O)CC,+0.65 ± 0.03,3.08 ± 0.03
CC/C(=C\N)C(O)CC>>CC[C@@H]1O[C@]1(CC)CN,+0.56 ± 0.03,3.31 ± 0.03
CC/C(=C\N)C(O)CC>>CC.CC/C(C=O)=C\N,+0.20 ± 0.03,3.67 ± 0.03
C1CC2=C1C2.C=C1C(=O)C1C>>C[C@@H]1C2=C1O[C@]13CC[C@@]1(C2)C3,-3.16 ± 0.02,0.20 ± 0.02
CC(C)/C=N/C#CC(N)SN>>C[C@@H]1C[C@H]1N=C=C[C@H](N)SN,-0.03 ± 0.03,3.11 ± 0.03
O[C@@H]1C[C@@H]2CP1NS2>>OC1C=CCP1NS,+0.71 ± 0.02,2.46 ± 0.09
O[C@@H]1C[C@@H]2CP1NS2>>OP1C[C@H]2C[C@@H]1NS2,-0.31 ± 0.02,2.56 ± 0.03
O[C@@H]1C[C@@H]2CP1NS2>>C1C2C[PH]3(NS2)OC13,+1.59 ± 0.03,2.56 ± 0.02
O[C@@H]1C[C@@H]2CP1NS2>>C1=CP2CC1SN2.O,+0.52 ± 0.02,3.00 ± 0.02
O[C@@H]1C[C@@H]2CP1NS2>>OC1CC=CP1NS,+0.66 ± 0.03,3.15 ± 0.02
O[C@@H]1C[C@@H]2CP1NS2>>O=CCC1CPNS1,+0.40 ± 0.02,3.30 ± 0.03
O[C@@H]1C[C@@H]2CP1NS2>>C[C@H]1C[C@@H](O)P=NS1,+0.57 ± 0.02,3.75 ± 0.03
O[C@@H]1C[C@@H]2CP1NS2>>CC1CP(C=O)NS1,+0.20 ± 0.02,3.75 ± 0.02
C=C(CN)OC.N#CC(=S)SN>>COC(C)(CN)NSC(=S)C#N,-0.93 ± 0.04,1.50 ± 0.04
C=CNNC/C=C/C>>C/C=C/C=N.CC=N,-0.64 ± 0.02,1.86 ± 0.03
C=CNNC/C=C/C>>C=CCC.C=CN=N,+0.66 ± 0.02,2.29 ± 0.03
C[C@@]1(O)C(=N)C[C@H]1N>>C/C(O)=C(\N)CC=N,-0.19 ± 0.02,1.68 ± 0.03
C[C@@]1(O)C(=N)C[C@H]1N>>C=CN.CC(O)=C=N,+1.52 ± 0.02,2.57 ± 0.03
C[C@@]1(O)C(=N)C[C@H]1N>>CC1=C(N)CC1=N.O,+0.23 ± 0.02,3.29 ± 0.02
C[C@@]1(O)C(=N)C[C@H]1N>>CC(=O)C(=N)CCN,-0.63 ± 0.02,3.45 ± 0.02
C[C@@]1(O)C(=N)C[C@H]1N>>C[C@@H](N)[C@](C)(O)C#N,-0.86 ± 0.02,3.68 ± 0.03
CNC(=S)CC(C)F>>C/N=C(/S)CC(C)F,+0.68 ± 0.02,1.77 ± 0.02
CNC(=S)CC(C)F>>CN/C(S)=C\C(C)F,+0.96 ± 0.02,2.43 ± 0.02
CNC(=S)CC(C)F>>C/C=C\C(=S)NC.F,+0.74 ± 0.02,2.72 ± 0.02
CNC(=S)CC(C)F>>C=C(S)NC.C=CF,+2.07 ± 0.02,3.05 ± 0.02
CNC(=S)CC(C)F>>C=CCC(=S)NC.F,+0.77 ± 0.02,3.05 ± 0.02
CNC(=S)CC(C)F>>CSC(=N)CC(C)F,+0.32 ± 0.02,3.16 ± 0.02
CNC(=S)CC(C)F>>CC(C)F.CN=C=S,+0.73 ± 0.02,3.98 ± 0.02